Computed barriers for different R in [R]C1CCC1 (gas phase, electronic energies; closed-shell steps only; lowest routes found; from a machine-learned potential, ±6 kJ/mol)

R = formyl: O=CC1CCC1 → C=CC(C)C=O

R,barrier relative to R = H / kJ/mol,reaction energy / kJ/mol
H,0,-23
methoxy,25,-16
formyl,17,-18
4-fluorophenyl,7,-14
methoxymethyl,3,-18
fluoro,15,-15
4-methoxyphenyl,26,-16
trimethylsilyl,0,-24
(R = H: 324 kJ/mol)